CC(=O)C(C)Br with 5 partners: lowest calculated barriers found (gas phase, electronic energies; relative to separate molecules; products in contact; machine-learned potential, ±0.03 eV)

barrier and reaction energy in eV
silane → C[C@@H](Br)[C@@H](C)O[SiH3]   1.54   -1.69
nitrone → C=[N+](C)OC(C)C(C)=O.[Br-]   1.11   0.13
water → CC(Br)C(C)(O)O   1.64   -0.34
methyl vinyl ether → COC(C)O/C(C)=C(/C)Br   1.55   -0.23
methylenetrimethylphosphorane → C/C(Br)=C(/C)OP(C)(C)(C)C   0.29   -0.51